Loss of water, calculated barrier and reaction energy (gas phase, electronic energies; products apart; closed-shell steps only; ±0.6 kcal/mol)

(barrier, reaction energy; kcal/mol)
C[C@@H](C=N)[C@@](C)(N)O → CC(=N)C(C)C=N.O: 55.5, 14.9
C=C(CNO)C(C)(C)C(C)=S → C=C(C=N)C(C)(C)C(C)=S.O: 59.2, -29.9
N=C(CCO)CCO → C=CC(=N)CCO.O: 66.2, 15.2
N=C(CCO)OCC(Cl)[SiH2]F → C=CC(=N)OCC(Cl)[SiH2]F.O: 68.3, 11.0
CC1(O)CCSC=N1 → C=C1CCSC=N1.O: 74.1, 16.9
C=C(O)C(C)NCC → C#CC(C)NCC.O: 83.5, 32.2
CNC1=C(O)[C@@H](C)[C@H](C)C1 → CNC1=C=C(C)C(C)C1.O: 106.0, 51.9